Calculated reactions, lowest barriers found (electronic energies, gas phase; reactants and products apart; closed-shell steps only)

reaction, barrier, reaction energy (kcal/mol)
CS/C=C(\OP)N(O)C=O -> CS[C]/C(=N\C(O)O)OP | 38.3 ± 0.7 | +4.8 ± 0.7
CS/C=C(\OP)N(O)C=O -> CSC#COP.O/C=N/O | 67.7 ± 0.7 | +52.4 ± 0.7
CS/C=C(\OP)N(O)C=O -> CS/C=C1\OPOCN1O | 76.2 ± 0.7 | -12.5 ± 0.7
CCOC/C(S)=C(\C)N=O -> CCOCC(=S)/C(C)=N\O | 8.6 ± 0.7 | -10.9 ± 0.7
CCOC/C(S)=C(\C)N=O -> CCOCC1SON=C1C | 53.3 ± 0.7 | -11.7 ± 0.7
CCOC/C(S)=C(\C)N=O -> C/C(N=O)=C(/S)CO.C=C | 72.3 ± 0.7 | +19.5 ± 0.7
C=C/C(=N\C)B(C)O -> C=N/C(=C\C)B(C)O | 37.7 ± 0.6 | -0.5 ± 0.6
C=C/C(=N\C)B(C)O -> CB(O)C1=CCN1C | 58.7 ± 0.6 | +16.2 ± 0.6
C=C/C(=N\C)B(C)O -> C=NC1(B(C)O)CC1 | 60.4 ± 0.6 | +6.5 ± 0.6
C[C@H]1CCOC(=S)[C@@H]1C -> C=C[C@H](C)[C@@H](C)C(=O)S | 57.3 ± 0.6 | +4.2 ± 0.6
C[C@H]1CCOC(=S)[C@@H]1C -> C=CCCO/C(S)=C\C | 57.7 ± 0.6 | +32.3 ± 0.6
C[C@H]1CCOC(=S)[C@@H]1C -> CC1=C(S)OCCC1C | 60.2 ± 0.6 | +6.6 ± 0.6
C[C@H]1CCOC(=S)[C@@H]1C -> C[C@@H](C=S)[C@@H](C)CC=O | 71.8 ± 0.6 | +13.4 ± 0.6
C[C@H]1CCOC(=S)[C@@H]1C -> C=C[C@H](C)[C@@H](C)C(O)=S | 72.0 ± 0.6 | +6.1 ± 0.6
C[C@H]1CCOC(=S)[C@@H]1C -> CC(=C=S)C(C)CCO | 75.3 ± 0.6 | +23.2 ± 0.6
C=CNP.CCNP -> CCNPCCNP | 38.0 ± 0.6 | -24.1 ± 0.6
C=CNP.CCNP -> CCNPC(C)NP | 41.0 ± 0.6 | -22.1 ± 0.6
C=CNP.CCNP -> CCN(P)C(C)NP | 49.2 ± 0.6 | -16.2 ± 0.6
C=CNP.CCNP -> C=CN(P)PNCC.[H][H] | 71.7 ± 0.7 | +1.6 ± 0.6
C=CNP.CCNP -> CCCC(NP)NP | 92.2 ± 2.1 | -20.7 ± 0.6
C=C1C/C1=C(\F)OC#CF -> FC1=[C-][O+]=C(F)C2=C(C1)C2 | 23.8 ± 0.7 | +7.0 ± 2.1
C[C@@H](Br)C[C@@H](C)NO -> Br.C/C=C/C(C)NO | 52.7 ± 0.6 | +21.8 ± 0.6
C[C@@H](Br)C[C@@H](C)NO -> CC(=N)CC(C)Br.O | 61.2 ± 0.6 | -27.1 ± 0.6
C[C@@H](Br)C[C@@H](C)NO -> C[C@@H](Br)CN[C@@H](C)O | 83.7 ± 0.6 | -29.3 ± 0.6
C[C@]1(F)N[C@H]1C=N -> C/C(F)=[NH+]\[CH-]C=N | 40.7 ± 0.5 | +12.7 ± 0.5
C[C@]1(F)N[C@H]1C=N -> CC1=NC1C=N.F | 60.7 ± 0.5 | +18.0 ± 0.5
C[C@]1(F)N[C@H]1C=N -> C/C(F)=N\CC=N | 62.5 ± 0.5 | -13.2 ± 0.5